Computed reactions, easiest found (electronic energies, gas phase; products apart; closed-shell steps only; machine-learned potential)

Reactant: C#CCC(C)C(F)=C(C)C
Product: C#CCC(C)=C=C(C)C.F
Barrier: 3.12 ± 0.03 eV
Reaction energy: +1.07 ± 0.03 eV

Reactant: C#CCC(C)C(F)=C(C)C
Product: C.C#CC/C=C(\F)C(=C)C
Barrier: 3.58 ± 0.09 eV
Reaction energy: +0.85 ± 0.03 eV


Reactant: CC1=NC[C@@H](Cl)[C@@H]1[SiH3]
Product: CC1=NCC=C1[SiH3].Cl
Barrier: 2.21 ± 0.02 eV
Reaction energy: +0.52 ± 0.02 eV

Reactant: CC1=NC[C@@H](Cl)[C@@H]1[SiH3]
Product: CC1=NC=CC1[SiH3].Cl
Barrier: 2.25 ± 0.03 eV
Reaction energy: +0.53 ± 0.02 eV

Reactant: CC1=NC[C@@H](Cl)[C@@H]1[SiH3]
Product: CC1=[NH+]C[C@@H](Cl)[C@@H]1[SiH2-]
Barrier: 2.78 ± 0.03 eV
Reaction energy: +1.34 ± 0.03 eV

Reactant: CC1=NC[C@@H](Cl)[C@@H]1[SiH3]
Product: C=C1NC[C@@H](Cl)[C@@H]1[SiH3]
Barrier: 3.15 ± 0.02 eV
Reaction energy: +0.40 ± 0.02 eV


Reactant: C=C1/C(=C\F)C1C
Product: C[C@@H]1C2=C1[C@H](F)C2
Barrier: 2.89 ± 0.02 eV
Reaction energy: +1.93 ± 0.02 eV

Reactant: C=C1/C(=C\F)C1C
Product: C=C=C(C=C)CF
Barrier: 3.14 ± 0.02 eV
Reaction energy: -0.64 ± 0.02 eV

Reactant: C=C1/C(=C\F)C1C
Product: C=CC(C)=C=CF
Barrier: 3.21 ± 0.02 eV
Reaction energy: -0.60 ± 0.02 eV

Reactant: C=C1/C(=C\F)C1C
Product: C#CC(C)C(=C)F
Barrier: 3.31 ± 0.02 eV
Reaction energy: -0.63 ± 0.02 eV


Reactant: C[C@@](Cl)(C(=O)O)[Si@](C)(F)CP
Product: C=C(C(=O)O)[Si](C)(F)CP.Cl
Barrier: 2.49 ± 0.03 eV
Reaction energy: +0.56 ± 0.03 eV

Reactant: C[C@@](Cl)(C(=O)O)[Si@](C)(F)CP
Product: C=P.C[Si@H](F)[C@](C)(Cl)C(=O)O
Barrier: 2.93 ± 0.03 eV
Reaction energy: +1.60 ± 0.03 eV

Reactant: C[C@@](Cl)(C(=O)O)[Si@](C)(F)CP
Product: C[C@@](Cl)(C=O)[Si@](C)(F)CPO
Barrier: 3.19 ± 0.03 eV
Reaction energy: +0.15 ± 0.03 eV

Reactant: C[C@@](Cl)(C(=O)O)[Si@](C)(F)CP
Product: C[C@@]1(Cl)C(O)(O)PC[Si@@]1(C)F
Barrier: 3.33 ± 0.09 eV
Reaction energy: +0.31 ± 0.03 eV